Isomers, calculated energies in kcal/mol (gas phase, electronic energies; best shapes found; machine-learned potential)

isomer,energy
C[SiH2][C@@H]1C[C@](C)(N)S[C@@]1(F)Cl,0.0
C[SiH2][C@@H]1C[C@H](N)CS[C@@]1(F)Cl,3.9 ± 0.8
C[SiH2][C@H](C)[C@](F)(Cl)SC(C)=N,15.2 ± 0.8
C[SiH2][C@H](CC(C)=N)[C@@](F)(S)Cl,16.6 ± 0.8
C[SiH2][C@H](/C=C(\C)N)[C@@](F)(S)Cl,17.7 ± 0.8
C[SiH2]/C(CC(C)(N)S)=C(/F)Cl,19.1 ± 0.8

---

isomer,energy
CSCCCl,0.0
CCSCCl,0.8 ± 0.3
[CH2-]C[S+](C)Cl,66.3 ± 2.0

---

isomer,energy
O=CC/C=C1\SC1=O,0.0
O=C=C1S[C@@H]2C[C@H]1O2,13.5 ± 0.6
C=CO/C=C1\SC1=O,18.0 ± 0.6

---

isomer,energy
O=CCC(Cl)c1ccc(Cl)cc1,0.0
O=C1C[C@@H](Cl)C2=CCC(Cl)=C[C@@H]12,11.3 ± 0.8
O[C@@H]1CC(Cl)=C2C=CC(Cl)=C[C@@H]21,19.4 ± 0.9
ClC1=C[C@@H]2C3=C[C@H]1O[C@H]2C[C@@H]3Cl,47.4 ± 0.9
O=C1C[C@@H](Cl)C2=C[C@@H]1C(Cl)=CC2,59.4 ± 0.8

---

isomer,energy
FC(F)CCCl,0.0
CC(Cl)C(F)F,0.2 ± 0.4
CC(F)(Cl)CF,4.6 ± 0.4
C[C@@H](F)[C@H](F)Cl,6.4 ± 0.4

---

isomer,energy
C=C(OC)C(F)=C1[C@@H](C)[C@@H]1C,0.0
CO/C(C)=C(\F)C1=C(C)C1C,12.6 ± 0.8
C=C1/C(=C(/F)[C@@H](C)OC)[C@H]1C,13.4 ± 0.8
COC(C)C(F)=C1C(C)=C1C,17.6 ± 0.8

---

isomer,energy
C[C@@H](O)C[C@@H](Cl)CF,0.0
OCCCC(F)CCl,2.2 ± 0.6
OCCCC(Cl)CF,2.9 ± 0.6

---

isomer,energy
C=C(C#N)C(C)(C)C#CC,0.0
C=C=C1N=C(C)C1=C(C)C,23.9 ± 0.7
C=C=C=NC(C)=C=C(C)C,44.0 ± 0.7

---

isomer,energy
NC(=O)/C=C/C(=O)CO,0.0
NC(=O)CC1OCC1=O,13.0 ± 0.6
N=C(O)CC1OCC1=O,24.4 ± 0.6
NC(=O)CC1OC=C1O,30.6 ± 0.6
N/C(O)=C\C1OCC1=O,34.2 ± 0.6
NC(=O)C[C@@H]1O[C@@H]2O[C@@H]21,37.6 ± 0.6
O=C1C[C@@H]2OC[C@@]2(O)N1,42.5 ± 0.6

---

isomer,energy
O=CCCN[SiH3],0.0
NCCC1O[SiH2]1,12.4 ± 0.4
NCCC(=O)[SiH3],14.6 ± 0.4
NC/C=C(\O)[SiH3],15.0 ± 0.4
NC/C=C(/O)[SiH3],21.2 ± 0.4
OC1([SiH3])CCN1,27.1 ± 0.4
NCCC(O)=[SiH2],40.9 ± 0.4